Calculated start, saddle point and product (gas phase, electronic energies; machine-learned potential, ±0.7 kcal/mol)

CC=C=CCC(C)C → CC1C=CCC1(C)C

Start (Å)
C 1.58 2.47 -1.88
C 1.70 1.01 -1.53
C 1.57 0.53 -0.32
C 1.43 0.05 0.89
C 0.12 -0.38 1.49
C -1.03 -0.56 0.51
C -0.80 -1.75 -0.41
C -2.34 -0.71 1.26
H 2.50 2.82 -2.36
H 1.41 3.07 -0.99
H 0.76 2.64 -2.58
H 1.91 0.32 -2.34
H 2.31 -0.02 1.51
H -0.16 0.35 2.26
H 0.28 -1.33 2.03
H -1.09 0.35 -0.11
H -0.74 -2.67 0.17
H -1.62 -1.85 -1.12
H 0.12 -1.65 -0.98
H -2.31 -1.58 1.92
H -2.56 0.16 1.87
H -3.18 -0.86 0.57

Saddle point (Å), 104.1 kcal/mol above the start
C 0.42 1.96 -0.85
C 0.74 0.51 -1.10
C 2.15 0.19 -0.45
C 1.93 -0.23 0.82
C 0.47 -0.44 1.35
C -0.49 -0.45 0.17
C -0.76 -1.84 -0.38
C -1.75 0.36 0.32
H 1.16 2.55 -1.39
H 0.49 2.21 0.20
H -0.58 2.22 -1.22
H 0.57 0.18 -2.12
H 2.73 -0.37 1.53
H 0.22 0.37 2.04
H 0.42 -1.38 1.90
H 0.90 -0.46 -0.53
H -1.37 -2.41 0.32
H -1.29 -1.79 -1.33
H 0.17 -2.40 -0.54
H -2.43 -0.17 1.00
H -1.56 1.34 0.74
H -2.27 0.47 -0.63

Product (Å), -28.3 kcal/mol from the start
C 0.28 1.84 -1.06
C 0.42 0.32 -0.92
C 1.82 -0.03 -0.46
C 1.84 -0.38 0.82
C 0.46 -0.37 1.42
C -0.47 -0.33 0.18
C -0.78 -1.76 -0.25
C -1.77 0.41 0.45
H 1.00 2.22 -1.78
H 0.48 2.33 -0.11
H -0.71 2.12 -1.40
H 0.20 -0.13 -1.89
H 2.73 -0.63 1.39
H 0.32 0.52 2.04
H 0.25 -1.23 2.04
H 2.69 0.07 -1.10
H -1.33 -2.28 0.53
H -1.39 -1.77 -1.16
H 0.14 -2.31 -0.45
H -2.33 -0.10 1.23
H -1.59 1.43 0.78
H -2.40 0.44 -0.44

Bond lengths, start to saddle to product (Å; atoms in order): C6–H16 1.09, 1.56, 3.42; C2–C6 3.75, 2.02, 1.56; C3–H16 2.68, 1.41, 1.08


CC(CS(C)(=O)=O)O[N+](=O)[O-] → CC(=O)CS(C)(=O)=O.O=NO

Start (Å)
C -0.77 2.32 -0.65
C -0.67 0.82 -0.50
C 0.52 0.42 0.36
O -0.46 0.27 -1.81
N -1.34 -0.78 -2.19
O -0.98 -1.30 -3.21
O -2.31 -0.98 -1.51
S 0.34 -1.25 0.96
C 1.87 -1.55 1.79
O 0.27 -2.13 -0.18
O -0.71 -1.24 1.93
H -1.61 2.57 -1.30
H 0.14 2.72 -1.10
H -0.92 2.79 0.32
H -1.59 0.41 -0.09
H 1.45 0.49 -0.22
H 0.59 1.06 1.24
H 1.99 -0.83 2.59
H 2.68 -1.51 1.08
H 1.78 -2.55 2.21

Saddle point (Å), 44.0 kcal/mol above the start
C -0.91 2.22 -0.49
C -0.27 0.88 -0.81
C 0.84 0.41 0.15
O -0.11 0.56 -2.05
N -1.57 -0.81 -2.26
O -1.90 -1.45 -3.20
O -2.13 -0.75 -1.16
S 0.43 -1.15 0.89
C 1.81 -1.50 1.94
O 0.40 -2.14 -0.15
O -0.73 -0.94 1.71
H -1.73 2.41 -1.18
H -0.18 3.02 -0.60
H -1.29 2.24 0.53
H -1.31 0.08 -0.61
H 1.77 0.29 -0.40
H 0.96 1.12 0.97
H 1.88 -0.73 2.70
H 2.71 -1.56 1.34
H 1.59 -2.46 2.39

Product (Å), -30.3 kcal/mol from the start
C -1.19 1.75 -0.58
C 0.14 1.17 -0.95
C 1.11 0.81 0.18
O 0.50 1.00 -2.09
N -1.56 -1.82 -2.72
O -2.31 -1.62 -3.61
O -2.08 -1.35 -1.51
S 0.45 -0.46 1.23
C 1.86 -1.05 2.11
O -0.00 -1.53 0.39
O -0.46 0.13 2.17
H -1.78 1.91 -1.48
H -1.04 2.69 -0.05
H -1.72 1.08 0.10
H -1.37 -1.56 -0.87
H 2.03 0.44 -0.27
H 1.31 1.67 0.82
H 2.29 -0.24 2.69
H 2.58 -1.46 1.40
H 1.49 -1.83 2.77

Bond lengths, start to saddle to product (Å; atoms in order): C2–H15 1.09, 1.33, 3.12; O4–N5 1.42, 2.01, 3.56; O7–H15 2.12, 1.29, 0.97


CCC1COCNS1 → CCC1COC[NH+]1[S-] ([1,2] shift of a group)

Start (Å)
C 1.74 0.71 -1.96
C 0.28 0.63 -1.54
C 0.10 0.35 -0.05
C -1.37 0.37 0.34
O -1.58 0.11 1.72
C -1.20 -1.21 2.07
N 0.21 -1.48 1.94
S 0.78 -1.29 0.35
H 2.28 1.46 -1.37
H 2.25 -0.24 -1.83
H 1.82 1.00 -3.01
H -0.23 -0.14 -2.11
H -0.22 1.58 -1.76
H 0.64 1.09 0.54
H -1.78 1.37 0.16
H -1.92 -0.35 -0.27
H -1.73 -1.93 1.43
H -1.49 -1.33 3.11
H 0.75 -0.90 2.58

Saddle point (Å), 62.0 kcal/mol above the start
C 1.72 1.12 -1.74
C 0.22 1.16 -1.46
C -0.10 0.89 -0.04
C -1.40 0.28 0.35
O -1.43 -0.16 1.71
C -1.11 -1.51 1.89
N 0.27 -1.83 1.59
S 0.77 -2.58 0.24
H 2.24 1.84 -1.11
H 2.13 0.13 -1.52
H 1.93 1.36 -2.78
H -0.29 0.43 -2.09
H -0.17 2.14 -1.76
H 0.49 1.35 0.74
H -2.22 1.00 0.26
H -1.64 -0.56 -0.32
H -1.72 -2.15 1.24
H -1.32 -1.72 2.93
H 0.96 -1.39 2.19

Product (Å), 20.8 kcal/mol from the start
C 1.78 0.71 -1.48
C 0.29 0.50 -1.23
C -0.07 0.45 0.24
C -1.55 0.68 0.52
O -1.81 -0.03 1.73
C -1.16 -1.25 1.51
N 0.17 -0.90 0.92
S 0.85 -2.30 0.02
H 2.13 1.64 -1.04
H 2.35 -0.12 -1.06
H 1.98 0.74 -2.55
H -0.05 -0.42 -1.70
H -0.28 1.32 -1.67
H 0.52 1.17 0.80
H -1.80 1.72 0.67
H -2.16 0.27 -0.29
H -1.66 -1.87 0.76
H -1.04 -1.78 2.45
H 0.82 -0.73 1.69

Bond lengths, start to saddle to product (Å; atoms in order): C3–S8 1.82, 3.59, 2.91; C3–N7 2.70, 3.19, 1.54